Calculated relative energies of isomers, kcal/mol (gas phase, no zero-point energy; best shapes found; machine-learned potential)

CN(C)/C(CN)=N\O < CN(C)/C(=C/N)NO < CN(C)C1(NO)CN1 < CN(C)/C(C[NH3+])=N\[O-]
0.0, 11.6 ± 0.6, 22.1 ± 0.6, 52.6 ± 0.6

C=C(O)/N=C/Br < O=C1CN1CBr < BrC/N=C1/CO1 < C=NC(=C)OBr
0.0, 14.0 ± 0.4, 22.7 ± 0.4, 39.4 ± 0.4

C/N=C/C(C)(C)C(=N)C=N < CNC1C(=N)C(=N)C1(C)C < C/N=C/C(C)(C)C(N)=C=N
0.0, 8.0 ± 0.7, 15.0 ± 0.7

N[C@H]1C=C[C@@H](O)C1 < CC(N)/C=C\C=O < C=C(O)C/C=C/N < C=CC(N)CC=O < N[C@H]1C[C@H]2O[C@H]2C1 < O[C@H]1C[C@H]2N[C@H]2C1
0.0, 7.1 ± 0.5, 9.1 ± 0.5, 9.3 ± 0.5, 14.1 ± 0.5, 15.0 ± 0.5

O/N=C(\COC(F)(F)F)C1CCC1 < [O-]/[NH+]=C(\COC(F)(F)F)C1CCC1 < O=NC(COC(F)(F)F)C1CCC1
0.0, 10.8 ± 0.9, 16.6 ± 0.9

C=C/C=C(/C#N)C/N=C/C < C=C/C=C(/C#N)C/N=C\C < C=CC=C=C=NC(C)N=C < C=C/C=C/[C]/N=C(/C)N=C
0.0, 2.9 ± 0.7, 44.3 ± 0.7, 45.8 ± 0.7